Computed reactions, easiest found (gas phase, no zero-point energy; reactants and products apart; from a machine-learned potential)

Reactions of C#[N+][O-].O=C1C=CC(=O)C(CO)=C1

| product | barrier (kcal/mol) | reaction energy (kcal/mol) | kind |
|---|---|---|---|
| O=C1C=CC(=O)[C@]2(CO)ON=C[C@H]12 | 10 ± 1 | -38 ± 1 | [3+2] cycloaddition |
| O=C1C(CO)=CC(=O)[C@H]2C=NO[C@@H]12 | 10 ± 1 | -36 ± 1 | [3+2] cycloaddition |
| O=C1C=CC(=O)[C@]2(CO)C=NO[C@H]12 | 13 ± 1 | -34 ± 1 | [3+2] cycloaddition |
| O=C1C=CC(=O)C(CO/C=N\O)=C1 | 28 ± 1 | -26 ± 1 | addition |

---

Reactions of CCSCC1O[SiH2]1

| product | barrier (kcal/mol) | reaction energy (kcal/mol) | kind |
|---|---|---|---|
| C=CO[SiH2]SCC | 26 ± 1 | -39 ± 1 |  |
| CCS/C=C\[SiH2]O | 44 ± 1 | -34 ± 1 |  |
| CCS/C=C/[SiH2]O | 47 ± 1 | -34 ± 1 |  |
| CCSC/C=[O+]\[SiH2-] | 47 ± 2 | +32 ± 2 | ring opening |

---

Reactions of C#[N+][O-].CSC1=CC(=O)C=CC1=O

| product | barrier (kcal/mol) | reaction energy (kcal/mol) | kind |
|---|---|---|---|
| CSC1=CC(=O)[C@H]2ON=C[C@H]2C1=O | 14 ± 1 | -33 ± 1 | [3+2] cycloaddition |
| CSC1=CC(=O)C=CC12OC=NO2 | 17 ± 1 | -28 ± 1 | [3+2] cycloaddition |
| C#N.CS[C@]12O[C@H]1C(=O)C=CC2=O | 51 ± 1 | -27 ± 1 |  |

---

Reactions of CC(=O)O.O=C1C=CC(=O)C(Cl)=C1

| product | barrier (kcal/mol) | reaction energy (kcal/mol) | kind |
|---|---|---|---|
| CC(=O)OC1(O)C=CC(=O)C=C1Cl | 12 ± 1 | -4 ± 1 | addition |
| CC(=O)OC1CC(=O)C(Cl)=CC1=O | 35 ± 1 | -8 ± 1 | addition |
| CC(=O)OC1CC(=O)C=C(Cl)C1=O | 35 ± 1 | -9 ± 1 | addition |
| CC(=O)OC1(Cl)CC(=O)C=CC1=O | 37 ± 1 | -8 ± 1 | addition |
| C=C(O)OC1(O)C=CC(=O)C=C1Cl | 39 ± 1 | +23 ± 1 | addition |
| CC(=O)OC1(O)C=CC(=O)C(Cl)=C1 | 42 ± 1 | -3 ± 1 | addition |
| C=C(O)O[C@H]1C(=O)C=CC(=O)[C@@H]1Cl | 54 ± 1 | +21 ± 1 | addition |

---

Reactions of C=CO.O=C1C=CC(=O)C(C(F)F)=C1

| product | barrier (kcal/mol) | reaction energy (kcal/mol) | kind |
|---|---|---|---|
| O=CCC1CC(=O)C(C(F)F)=CC1=O | 23 ± 1 | -29 ± 1 | addition |

---

Reactions of O=C1C=CC(=O)C=C1.S

| product | barrier (kcal/mol) | reaction energy (kcal/mol) | kind |
|---|---|---|---|
| O=C1C=CC(O)(S)C=C1 | 33 ± 2 | -5 ± 1 | addition |
| O=C1C=CC(=O)C(S)C1 | 52 ± 1 | -15 ± 1 | addition |